[1,3] shift of a group: 7 computed examples (gas phase, no zero-point energy; closed-shell steps only)

reaction energy in kcal/mol
BNC1=C=NCC1>>BNC1(C#N)CC1  -55 ± 2
C/C(N)=C(/Cl)C(Cl)=C=O>>CC(N)=C=C(Cl)C(=O)Cl  2 ± 1
NCC1=C(F)N(O)C1>>NCC1(O)CN=C1F  -46 ± 1
C/C(=C\N)[S+]1[BH2-]C1>>CC1=[S+][BH2-]CC1N  -9 ± 1
CCC1(C#CN)CO1>>CCC1=C=C(N)OC1  -14 ± 1
CC(C)(F)/N=N/C1CO1>>CC(C)(F)N1COC=N1  -30 ± 1
CCN=C=NC(C)O>>C/C=N\C(O)=N\CC  -2 ± 1